Isomers, calculated energies in kJ/mol (gas phase, electronic energies; best shapes found; machine-learned potential)

| isomer | energy |
|---|---|
| CC1=NOCC(C=O)=C1 | 0 |
| CC1=CC(=C=O)CON1 | 55 ± 3 |
| CC1=CC([C-]=O)=CO[NH2+]1 | 352 ± 3 |

| isomer | energy |
|---|---|
| C/C=C1\CN/C(=C\S)S1 | 0 |
| CCC(=S)CNC#CS | 152 ± 3 |
| C/C=C(\S)CNC#CS | 159 ± 3 |
| CCC(=S)C[NH+]=C=C[S-] | 176 ± 3 |
| CC/C([S-])=C/NC=C=[SH+] | 220 ± 3 |
| CCC1(S)CN=C=C1S | 257 ± 9 |

| isomer | energy |
|---|---|
| BOC(N)CC(F)(F)F | 0 |
| [BH3-]OC(=[NH2+])CC(F)(F)F | 73 ± 3 |
| [BH3-][OH+]C(=N)CC(F)(F)F | 177 ± 3 |
| [BH3-][OH+]/C(N)=C\C(F)(F)F | 208 ± 3 |
| [BH3-]O/C([NH3+])=C\C(F)(F)F | 233 ± 3 |

| isomer | energy |
|---|---|
| C=CCC1[NH+]=CC=C1C(C)(C)C | 0 |
| C=CCC1=[NH+]C=CC1C(C)(C)C | 13 ± 4 |
| C=CCC1(C(C)(C)C)C=CC=[NH+]1 | 22 ± 4 |